Calculated barriers (gas phase, electronic energies; relative to separate molecules; closed-shell steps only)

reactant: CCC(C)/C(=[CH:1]\C)[NH2:2]
product: CCC(C)C([CH2:1]C)=[NH:2]
bonds: broken N2-H3; formed C1-H3
barrier: 258 ± 2 kJ/mol

reactant: CCC(C)/C(=[CH:1]\C)[NH2:2]
product: CCC(C)/C(=[C-:1]\C)[NH3+:2]
bonds: broken C1-H3; formed N2-H3
barrier: 307 ± 2 kJ/mol

reactant: C/C=C(/[NH2:1])[CH:2](C)CC
product: C/C=C(/[NH3+:1])[C-:2](C)CC
bonds: broken C2-H3; formed N1-H3
barrier: 324 ± 2 kJ/mol

reactant: CCC(/[C:2](N)=[CH:1]\C)[CH3:3]
product: CC[C@@H]1[C@:2](N)([CH2:1]C)[CH2:3]1
bonds: broken C3-H4; formed C1-H4, C2-C3
barrier: 332 ± 9 kJ/mol

---

reactant: B[C@@H](CC)[C@@H](C)[O:1][C@@H:2](C#N)[OH:3]
product: B[C@@H](CC)[C@@H](C)[OH:1].N#C[CH:2]=[O:3]
bonds: broken O1-C2, O3-H4; formed O1-H4
barrier: 190 ± 3 kJ/mol

reactant: B[C@H:1](CC)[C@H:2](C)[O:3][C@@H](O)C#N
product: B/[C:1](CC)=[CH:2]\C.N#CC(O)[OH:3]
bonds: broken C1-H4, C2-O3; formed O3-H4
barrier: 240 ± 3 kJ/mol

reactant: B[C@H](CC)[C@H:1](C)[O:2][C@@H:3](O)C#[N:4]
product: BC(CC)[C:1](C)=[O:2].O[CH:3]=C=[NH:4]
bonds: broken C1-H5, O2-C3; formed N4-H5
barrier: 274 ± 3 kJ/mol

reactant: B[C@H](CC)[C@H:1](C)O[C@@H](O)C#[N:2]
product: B[C@H](CC)[C@:1]1(C)O[C@@H](O)[C][NH:2]1
bonds: broken C1-H3; formed C1-N2, N2-H3
barrier: 339 ± 3 kJ/mol

---

reactant: C/C(O)=C\[C:1](C)([OH:2])[F:3]
product: C/C(O)=C\[C:1](C)=[O:2].[FH:3]
bonds: broken C1-F3, O2-H4; formed F3-H4
barrier: 157 ± 2 kJ/mol

reactant: C[C:2](O)(/C=C(/O)[CH3:1])[F:3]
product: C/[C:2](O)=C\C(O)=[CH2:1].[FH:3]
bonds: broken C1-H4, C2-F3; formed F3-H4
barrier: 205 ± 3 kJ/mol

reactant: C/C(=C\[C:2](C)(O)[F:3])[OH:1]
product: CC(/C=[C:2](/C)O)=[O:1].[FH:3]
bonds: broken O1-H4, C2-F3; formed F3-H4
barrier: 217 ± 2 kJ/mol

reactant: C/C([OH:1])=[CH:2]\C(C)(O)F
product: CC(=[O:1])[CH2:2]C(C)(O)F
bonds: broken O1-H3; formed C2-H3
barrier: 229 ± 2 kJ/mol

reactant: C/C(O)=[CH:1]\[C:2](C)(O)[F:3]
product: CC(O)=[C:1]=[C:2](C)O.[FH:3]
bonds: broken C1-H4, C2-F3; formed F3-H4
barrier: 242 ± 2 kJ/mol

reactant: C/C(O)=[CH:1]\[C:2](C)(F)[OH:3]
product: CC(O)=[C:1]=[C:2](C)F.[OH2:3]
bonds: broken C1-H4, C2-O3; formed O3-H4
barrier: 332 ± 2 kJ/mol

---

reactant: CC(C)C([O:3][CH2:2][CH3:1])=[C:4]=O
product: CC(C)C(=[O:3])[CH:4]=O.[CH2:1]=[CH2:2]
bonds: broken C1-H5, C2-O3; formed C4-H5
barrier: 194 ± 2 kJ/mol

reactant: CCO[C:1](C(C)[CH3:3])=[C:2]=O
product: CCO[C@:1]1([CH:2]=O)[C@@H](C)[CH2:3]1
bonds: broken C3-H4; formed C1-C3, C2-H4
barrier: 199 ± 2 kJ/mol

reactant: CC(C)[C:2](OC[CH3:1])=[C:3]=O
product: CC(C)[C:2]1([CH:3]=O)OC[CH2:1]1
bonds: broken C1-H4; formed C1-C2, C3-H4
barrier: 228 ± 9 kJ/mol

reactant: CCO[C:1](=C=[O:2])[CH:3](C)[CH3:4]
product: CCO[C:1]#C[OH:2].C[CH:3]=[CH2:4]
bonds: broken C1-C3, C4-H5; formed O2-H5
barrier: 298 ± 2 kJ/mol

---

reactant: CO[B:1]1[CH2:2][CH:3]1[Cl:4]
product: CO[B:1]([CH:3]=[CH2:2])[Cl:4]
bonds: broken B1-C2, C3-Cl4; formed B1-Cl4
barrier: 108 ± 2 kJ/mol

reactant: CO[B:1]1[CH2:2][CH:3]1Cl
product: CO[BH:1]/[CH:2]=[CH:3]/Cl
bonds: broken B1-C3, C2-H4; formed B1-H4
barrier: 207 ± 2 kJ/mol

reactant: CO[B:1]1[CH2:2][CH:3]1Cl
product: CO[BH:1][C:3](Cl)=[CH2:2]
bonds: broken B1-C2, C3-H4; formed B1-H4
barrier: 220 ± 2 kJ/mol

reactant: Cl[CH:3]1C[B:2]1O[CH3:1]
product: Cl[CH2:3]C[B:2]1O[CH2:1]1
bonds: broken C1-H4, B2-C3; formed C1-B2, C3-H4
barrier: 228 ± 2 kJ/mol

reactant: COB1[CH2:1][CH:2]1[Cl:3]
product: COB1[CH:1]=[CH:2]1.[ClH:3]
bonds: broken C1-H4, C2-Cl3; formed Cl3-H4
barrier: 245 ± 2 kJ/mol

reactant: Cl[CH:5]1[B:3]([O:2][CH3:1])[CH2:4]1
product: Cl[CH:5]=[CH2:4].[CH3:1][B:3]=[O:2]
bonds: broken C1-O2, B3-C4, B3-C5; formed C1-B3
barrier: 264 ± 9 kJ/mol

---

reactant: C[C@@H]1[C@@H](Br)[C:1]1=[O:2].N=[C:4]=CC(O)=[CH2:3]
product: C[C@@H]1[C@@H](Br)[C@:1]12[O:2][C:4](=N)C=C(O)[CH2:3]2
bonds: formed C1-C3, O2-C4
barrier: 24 ± 4 kJ/mol

reactant: C[C@H:1]1C(=O)[C@@H:2]1[Br:3].N=C=CC(=[CH2:4])[OH:5]
product: C[C:1]1=[CH:2]C1=O.N=C=CC([CH3:4])=[O:5].[BrH:3]
bonds: broken C1-H6, C2-Br3, O5-H7; formed Br3-H7, H6-C4
barrier: 119 ± 4 kJ/mol

reactant: N=[C:3]=CC(O)=[CH2:2].O=C1[C@H](Br)[C@H]1[CH3:1]
product: N=[CH:3]/C=C(/O)[CH2:2][CH2:1][C@H]1C(=O)[C@@H]1Br
bonds: broken C1-H4; formed C1-C2, H4-C3
barrier: 234 ± 9 kJ/mol